Isomers, calculated energies in kJ/mol (gas phase, no zero-point energy; best shapes found)

CC(=O)C(=N)C(N)S  0
C=C(O)C(=N)C(N)S  48 ± 2
CC(=O)C(=N)C([NH3+])[S-]  58 ± 2

CC/C(Cl)=N/Br  0
CC(Cl)/C=N\Br  19 ± 2
C/C=C(\Cl)NBr  50 ± 2

C=C1C=C(C)OC(=C)N1C  0
C#C/C=C(/C)O/C(C)=N/C  119 ± 3
C=C1OC(C)=C[C-](C)[N+]1=C  130 ± 3
C#CN(C)C(=C)/C=C(/C)O  150 ± 3
C=C1[CH-]C(=C)[NH+](C)C(=C)O1  250 ± 3

C=C(C(=O)OC)C(C)CC  0
CC[C@]1(C=O)OCC[C@@H]1C  23 ± 2
C=C1[C@H](OC)OCC[C@@H]1C  79 ± 2
CO/C=C(\C)C(C)CC=O  99 ± 2
C=C[C@H](C)C(=C)[C@@H](O)OC  132 ± 2

CC1(Cl)CCN=C1Cl  0
C=C1CCNC1(Cl)Cl  50 ± 2
N=C(Cl)CC1(Cl)CC1  85 ± 2
Cl[C@]12CCN[C@@]1(Cl)C2  95 ± 2

CC1CC(=S)CN1  0
C=CC/C(S)=C\N  52 ± 2
C=C/C=C(\S)CN  56 ± 2
C=CCC(=S)CN  64 ± 2
C=CCC1(S)CN1  111 ± 2
C[C@H]1C[C@@]1([S-])C=[NH2+]  125 ± 2

C[C@H]1CC[C@H](C(C)(C)C)N1  0
C/C=N\C(CC)C(C)(C)C  51 ± 3
C=CNC(CC)C(C)(C)C  67 ± 3

NN1CC=CP(N)S1  0
N=P/C=C\CN(N)S  161 ± 2
Np1[cH-]ccn([NH3+])s1  168 ± 3

CCc1nc(S)n[nH]c1=O  0
C/C=C1\NC(=S)NNC1=O  15 ± 3
CCc1nc(=S)[nH]nc1O  21 ± 3
CCc1nc(=S)[nH][nH]c1=O  54 ± 3
CCc1[nH]c(=S)n[nH+]c1[O-]  72 ± 3
CCc1nc(=N)soc1=N  90 ± 3
CCC1N=C([S-])N=[NH+]C1=O  203 ± 3
CCC1N=C([S-])[NH+]=NC1=O  211 ± 9

C=C(/C=C/C)NC  0
C=CCC(=C)NC  15 ± 2
CN=C1CC(C)C1  16 ± 2
CNC1=CC(C)C1  38 ± 2